Calculated reaction path (gas phase, no zero-point energy; ±3 kJ/mol)

F[C@@]1(Cl)S[C@@H]2CO[C@H]1S2 → FC1(Cl)S[S+]2[CH-]COC21 ([1,2] shift of a group)

13
reactant, positions in Å
F -1.92 -1.12 1.47
C -1.40 -0.20 0.61
Cl -2.77 0.64 -0.13
S -0.28 0.94 1.47
C 1.15 0.29 0.54
C 1.01 0.73 -0.91
O -0.12 -0.01 -1.42
C -0.56 -0.92 -0.46
S 0.92 -1.50 0.43
H 2.08 0.58 1.02
H 0.79 1.79 -0.99
H 1.89 0.47 -1.50
H -1.12 -1.72 -0.93

13
transition state, 215 kJ/mol above the reactant
F -2.18 -1.16 1.33
C -1.51 -0.10 0.72
Cl -2.74 0.76 -0.26
S -0.67 0.87 1.90
C 1.66 0.03 0.16
C 1.01 0.71 -1.00
O -0.10 -0.10 -1.36
C -0.59 -0.83 -0.30
S 0.88 -1.29 0.72
H 2.60 0.34 0.59
H 0.71 1.72 -0.73
H 1.68 0.73 -1.86
H -1.09 -1.72 -0.68

13
product, +150 kJ/mol relative to the reactant
F -2.61 -1.07 0.91
C -1.57 -0.18 0.76
Cl -2.25 1.21 -0.12
S -0.80 0.23 2.31
C 1.78 0.19 -0.07
C 0.88 0.64 -1.17
O -0.10 -0.39 -1.30
C -0.47 -0.90 -0.07
S 1.02 -0.73 1.05
H 2.75 0.62 0.14
H 0.39 1.59 -0.94
H 1.39 0.71 -2.12
H -0.75 -1.94 -0.18

Bond lengths, start to saddle to product (Å; atoms in order): S4-C5 1.83, 3.03, 3.51; S4-S9 2.91, 2.91, 2.41


C=C(/C=C\N)OCN → C/C(=C\C=N)OCN ([1,5] hydrogen shift)

18
reactant, positions in Å
C 0.34 -1.36 0.18
C 0.33 -0.02 0.01
C 1.14 0.94 0.75
C 1.53 0.82 2.03
N 1.29 -0.24 2.88
O -0.46 0.63 -0.89
C -1.20 -0.17 -1.79
N -1.87 0.71 -2.70
H -0.30 -2.03 -0.37
H 1.06 -1.79 0.85
H 1.41 1.84 0.22
H 2.11 1.62 2.47
H 1.26 0.01 3.86
H 0.53 -0.84 2.61
H -0.51 -0.87 -2.27
H -1.95 -0.75 -1.24
H -2.74 0.33 -3.02
H -1.30 0.94 -3.50

18
transition state, 112 kJ/mol above the reactant
C 0.22 -1.18 0.57
C 0.32 0.16 0.10
C 1.11 1.10 0.75
C 1.47 0.88 2.08
N 1.35 -0.29 2.68
O -0.47 0.67 -0.87
C -1.15 -0.25 -1.73
N -1.63 0.51 -2.85
H -0.61 -1.77 0.21
H 1.16 -1.73 0.56
H 1.19 2.10 0.34
H 1.77 1.75 2.67
H 1.34 -0.23 3.69
H 0.52 -0.94 1.90
H -0.45 -1.04 -1.99
H -2.00 -0.68 -1.21
H -2.49 0.15 -3.21
H -0.95 0.57 -3.60

18
product, +9 kJ/mol relative to the reactant
C -0.04 -1.23 0.63
C 0.12 0.21 0.26
C 0.72 1.15 1.01
C 1.35 0.99 2.31
N 1.60 -0.13 2.89
O -0.40 0.65 -0.92
C -0.98 -0.29 -1.82
N -1.21 0.41 -3.05
H -1.06 -1.57 0.46
H 0.63 -1.86 0.04
H 0.72 2.16 0.61
H 1.62 1.93 2.78
H 2.04 0.04 3.79
H 0.22 -1.35 1.67
H -0.30 -1.14 -1.92
H -1.94 -0.64 -1.44
H -2.01 0.05 -3.54
H -0.41 0.39 -3.66

Changing bonds at start, saddle and product (Å; atoms numbered as listed): N5-H14 1.01, 1.31, 2.21; C1-H14 2.49, 1.38, 1.08